Lowest calculated barriers found (gas phase, electronic energies; reactants and products apart; closed-shell steps only)

C[C@H](N)ON[C@@H](CN)CO
  CC=N.NCC(CO)NO   activation energy 2.66 ± 0.03 eV   ΔE = +0.80 ± 0.03 eV
  CC(N)O.N=C(CN)CO   activation energy 2.86 ± 0.03 eV   ΔE = -0.98 ± 0.03 eV
  C=CONC(CN)CO.N   activation energy 3.51 ± 0.03 eV   ΔE = +1.04 ± 0.03 eV  (loss of ammonia)


F/C=C/CNS.OCCC(=S)Br
  OCC[C@H](Br)S[C@H](F)/C=C/NS   activation energy 1.05 ± 0.04 eV   ΔE = -1.02 ± 0.04 eV  (addition)
  OCCC(Br)SSNC/C=C/F   activation energy 1.08 ± 0.04 eV   ΔE = -1.23 ± 0.04 eV  (addition)
  OCC[C@](S)(Br)[C@H](F)/C=C\NS   activation energy 1.22 ± 0.04 eV   ΔE = -1.07 ± 0.04 eV  (addition)
  OC/C=C(\Br)SC(CF)CNS   activation energy 1.31 ± 0.04 eV   ΔE = -0.72 ± 0.04 eV  (addition)
  FC(CCNS)OCCC(=S)Br   activation energy 2.38 ± 0.04 eV   ΔE = -1.12 ± 0.04 eV  (addition)


C[BH2-]/[O+]=C(/C)OC(=O)CC#CC
  CBOC1(C)OC(=O)CC=C1C   activation energy 2.40 ± 0.04 eV   ΔE = -3.10 ± 0.04 eV


C=C(SN)[C@]1(C)O[C@H]1S
  C=C(SN)C(C)(O)C=S   activation energy 1.69 ± 0.03 eV   ΔE = -0.52 ± 0.03 eV
  C=C(SN)C(C)(S)C=O   activation energy 1.90 ± 0.03 eV   ΔE = -0.80 ± 0.03 eV
  CC1=C(SN)CC(S)O1   activation energy 2.15 ± 0.03 eV   ΔE = -1.16 ± 0.03 eV  ([1,3] shift of a group)
  CC1=C(SN)COC1S   activation energy 2.19 ± 0.09 eV   ΔE = -0.94 ± 0.03 eV  ([1,3] shift of a group)
  C=C(SN)C(S)C(C)=O   activation energy 2.24 ± 0.03 eV   ΔE = -1.03 ± 0.03 eV
  C=C(SN)C(=C)C(O)S   activation energy 2.59 ± 0.03 eV   ΔE = -0.44 ± 0.03 eV


O=NC(=O)C(=O)Br
  O=NC(=O)Br.[C-]#[O+]   activation energy 1.06 ± 0.09 eV   ΔE = -0.19 ± 0.09 eV  (loss of carbon monoxide)
  O=C1O/C1=[N+](\[O-])Br   activation energy 2.02 ± 0.09 eV   ΔE = +1.97 ± 0.09 eV


C=CSC(=C)OC
  C#C.COC(C)=S   activation energy 2.29 ± 0.02 eV   ΔE = +0.87 ± 0.02 eV  (loss of acetylene)
  C=CSC(=O)CC   activation energy 2.93 ± 0.02 eV   ΔE = -1.35 ± 0.02 eV  ([1,3] shift of a group)
  C#COC.CC=S   activation energy 3.04 ± 0.02 eV   ΔE = +1.91 ± 0.02 eV
  C#COC.C=CS   activation energy 3.53 ± 0.02 eV   ΔE = +2.03 ± 0.02 eV
  C=C1OCC(C)S1   activation energy 4.00 ± 0.03 eV   ΔE = -1.09 ± 0.02 eV
  COC1=CC(C)S1   activation energy 4.35 ± 0.02 eV   ΔE = -0.28 ± 0.02 eV